Calculated reactions, lowest barriers found (electronic energies, gas phase; reactants and products apart; closed-shell steps only; from a machine-learned potential)

From C=C=C/N=C/N.ClC1=NCC1Cl
- C#C[C@@H](/N=C/N)[C@]1(Cl)NC[C@H]1Cl: Ea = 27.9 ± 0.9 kcal/mol, reaction energy -20.7 ± 0.8 kcal/mol  (addition)
From CC1=C(C(=S)CF)OC1
- C=C(C)C(=O)C(=S)CF: Ea = 29.7 ± 0.6 kcal/mol, reaction energy -21.8 ± 0.6 kcal/mol  (ring opening)
- C=C1CO/C1=C(/S)CF: Ea = 30.4 ± 0.6 kcal/mol, reaction energy -1.9 ± 0.6 kcal/mol  ([1,5] hydrogen shift)
- CC1C=[O+]/C1=C(/[S-])CF: Ea = 51.1 ± 0.6 kcal/mol, reaction energy 31.3 ± 2.1 kcal/mol  ([1,2] hydrogen shift)
- CC1=C(/C(S)=C\F)OC1: Ea = 55.8 ± 0.6 kcal/mol, reaction energy 4.5 ± 0.6 kcal/mol  ([1,3] hydrogen shift)
- CC1=CO/C1=C(/S)CF: Ea = 70.0 ± 0.6 kcal/mol, reaction energy 3.3 ± 0.6 kcal/mol  ([1,5] hydrogen shift)
From NSC=O.[SiH3][SiH]1C=C1
- NSCO[Si]1([SiH3])C=C1: Ea = 27.9 ± 0.6 kcal/mol, reaction energy -37.7 ± 0.6 kcal/mol  (addition)
- NSC1[CH-]C=[SiH][O+]1[SiH3]: Ea = 29.4 ± 0.6 kcal/mol, reaction energy -35.4 ± 0.6 kcal/mol
- NSCO[SiH2][SiH]1C=C1: Ea = 36.5 ± 0.6 kcal/mol, reaction energy -33.9 ± 0.6 kcal/mol  (addition)
- O=CSN[Si]1([SiH3])C=C1.[H][H]: Ea = 39.5 ± 0.6 kcal/mol, reaction energy -11.8 ± 0.6 kcal/mol
- NS[C@@H]1[C@H](C=O)[Si@H]1[SiH3]: Ea = 42.9 ± 0.6 kcal/mol, reaction energy -28.6 ± 0.6 kcal/mol
- NSC/[O+]=C\C=[Si-]\[SiH3]: Ea = 47.4 ± 0.6 kcal/mol, reaction energy -0.7 ± 0.6 kcal/mol
- O=CSN[C@@H]1C[Si@H]1[SiH3]: Ea = 48.5 ± 0.6 kcal/mol, reaction energy -21.9 ± 0.6 kcal/mol  (addition)
From NSCOC1CC=CC1
- N.S=COC1CC=CC1: Ea = 59.2 ± 0.6 kcal/mol, reaction energy -5.1 ± 0.7 kcal/mol  (loss of ammonia)
From C#CC1=CCN=C1Cl
- C#CC1=C(Cl)N=CC1: Ea = 29.8 ± 0.6 kcal/mol, reaction energy 2.5 ± 0.6 kcal/mol  ([1,5] hydrogen shift)
- C#Cc1cc[nH]c1Cl: Ea = 37.5 ± 0.6 kcal/mol, reaction energy -11.3 ± 0.6 kcal/mol  ([1,5] hydrogen shift)
- C=C1C2=C1C(Cl)=NC2: Ea = 106.0 ± 0.6 kcal/mol, reaction energy 53.5 ± 0.6 kcal/mol
From C=CN[C@@](CC)(CO)[C@@H](C)F
- C/C=N/[C@@](CC)(CO)[C@@H](C)F: Ea = 53.3 ± 0.8 kcal/mol, reaction energy -4.7 ± 0.8 kcal/mol
- C/C=C(\CO)C(C)F.CC=N: Ea = 54.3 ± 0.8 kcal/mol, reaction energy 16.1 ± 0.8 kcal/mol
- C=CF.C=C[NH2+][C-](CC)CO: Ea = 98.0 ± 0.8 kcal/mol, reaction energy 89.6 ± 0.8 kcal/mol
- C=C/N=C(\CC)CO.CCF: Ea = 102.4 ± 0.8 kcal/mol, reaction energy 16.7 ± 0.8 kcal/mol
- C=C/N=C(\CO)C(C)F.CC: Ea = 107.3 ± 0.8 kcal/mol, reaction energy 20.1 ± 0.8 kcal/mol  (loss of ethane)
From C=C(Cl)C1OC1(C)C
- C=C(C)O/C=C(\C)Cl: Ea = 48.2 ± 0.6 kcal/mol, reaction energy -2.7 ± 0.6 kcal/mol
- CC1(C)CC(Cl)=CO1: Ea = 57.2 ± 0.6 kcal/mol, reaction energy -19.1 ± 0.6 kcal/mol  ([1,3] shift of a group)
- C=C(C)C(O)C(=C)Cl: Ea = 63.5 ± 0.6 kcal/mol, reaction energy -5.2 ± 0.6 kcal/mol
- C=C1OC(C)(C)C1Cl: Ea = 68.9 ± 0.6 kcal/mol, reaction energy -5.4 ± 0.6 kcal/mol
- C#CC1OC1(C)C.Cl: Ea = 75.1 ± 0.6 kcal/mol, reaction energy 33.1 ± 0.6 kcal/mol  (loss of hydrogen chloride)
From O=NC(=O)[C@@H](O)[C@@H]1CP1
- O=C=NO.O=CC1CP1: Ea = 33.5 ± 2.1 kcal/mol, reaction energy -4.1 ± 2.1 kcal/mol
- O=N/C(O)=C(\O)C1CP1: Ea = 68.9 ± 2.1 kcal/mol, reaction energy -5.7 ± 2.1 kcal/mol  ([1,3] hydrogen shift)
From N#CC1(Cl)OCCC1=O
- N#CC(=O)C(=O)CCCl: Ea = 59.4 ± 0.7 kcal/mol, reaction energy 1.1 ± 0.6 kcal/mol
- C=CC(=O)C(O)(Cl)C#N: Ea = 76.9 ± 0.6 kcal/mol, reaction energy 5.6 ± 0.6 kcal/mol
- N#CC1(Cl)OCC=C1O: Ea = 78.5 ± 0.7 kcal/mol, reaction energy 8.4 ± 0.6 kcal/mol  ([1,3] hydrogen shift)
- N=C=C(Cl)C(=O)CC=O: Ea = 78.6 ± 0.7 kcal/mol, reaction energy 18.5 ± 0.6 kcal/mol
- N=C=C(Cl)OCC=C=O: Ea = 82.9 ± 0.6 kcal/mol, reaction energy 49.2 ± 0.6 kcal/mol
- N#CC(Cl)OCC=C=O: Ea = 87.1 ± 0.6 kcal/mol, reaction energy 19.1 ± 0.6 kcal/mol
From CC[C@@H]1C[C@@]1(Cl)OC
- C=C(OC)C(Cl)CC: Ea = 50.4 ± 2.1 kcal/mol, reaction energy -10.6 ± 0.6 kcal/mol
- CC/C=C(\CCl)OC: Ea = 51.8 ± 2.1 kcal/mol, reaction energy -7.6 ± 0.6 kcal/mol
- CCC1C=C1OC.Cl: Ea = 57.8 ± 0.6 kcal/mol, reaction energy 43.2 ± 0.6 kcal/mol  (loss of hydrogen chloride)
- CC/C(C)=C(\Cl)OC: Ea = 69.1 ± 0.6 kcal/mol, reaction energy -8.4 ± 0.6 kcal/mol
- C=C(CC)C(Cl)OC: Ea = 69.9 ± 0.6 kcal/mol, reaction energy -8.2 ± 0.6 kcal/mol
- CCC1C=C1Cl.CO: Ea = 86.0 ± 0.6 kcal/mol, reaction energy 46.1 ± 0.6 kcal/mol  (loss of methanol)
- CCC1=C(Cl)C1.CO: Ea = 86.2 ± 0.6 kcal/mol, reaction energy 43.3 ± 0.6 kcal/mol  (loss of methanol)
From CC(=S)OCCl.O=C1SN2C=C1O2
- C=C(OCCl)SC12CN(O1)SC2=O: Ea = -1.1 ± 2.2 kcal/mol, reaction energy -82.3 ± 2.2 kcal/mol  (addition)
From C[C@@H](N)[C@](CS)(N=S)NN
- CC=N.NN/C(CS)=N/S: Ea = 11.2 ± 2.1 kcal/mol, reaction energy -7.4 ± 2.1 kcal/mol
- CC(N)/C(CS)=N/S.N=N: Ea = 18.2 ± 2.1 kcal/mol, reaction energy 0.2 ± 2.1 kcal/mol
- [CH2-][SH+]S/N=C(\NN)C(C)N: Ea = 23.6 ± 2.1 kcal/mol, reaction energy 19.6 ± 2.1 kcal/mol  ([2,3] sigmatropic shift)